Lowest calculated barriers found (gas phase, electronic energies; relative to separate molecules; closed-shell steps only)

**C=C(CC)C(=C=O)C[SiH3]**
* CCC1=C(C[SiH3])C(=O)C1, reaction energy -5 ± 1 kcal/mol   barrier 26 ± 1 kcal/mol
* CC/C(C)=C1\C(=O)C1[SiH3], reaction energy 21 ± 1 kcal/mol   barrier 60 ± 1 kcal/mol
* CCC1=C(C=O)C[SiH2]C1, reaction energy -27 ± 1 kcal/mol   barrier 65 ± 1 kcal/mol

**C=N/C(S)=C(\N)OC**
* C/N=C(\[S-])C(=[NH2+])OC, reaction energy -6 ± 1 kcal/mol   barrier 34 ± 1 kcal/mol
* C/N=C(/S)C(=N)OC, reaction energy -8 ± 1 kcal/mol   barrier 38 ± 1 kcal/mol
* C=NC(C)(S)C(N)=O, reaction energy -31 ± 1 kcal/mol   barrier 44 ± 2 kcal/mol
* COC1(N)CN=C1S, reaction energy 7 ± 1 kcal/mol   barrier 46 ± 1 kcal/mol
* C=NC(=S)C(N)OC, reaction energy 2 ± 1 kcal/mol   barrier 78 ± 1 kcal/mol

**C=CS[C@@]12SN1C[C@]2(C)N=C**
* C=NC1(C)CN(CC=S)C1=S, reaction energy -31 ± 1 kcal/mol   barrier 40 ± 2 kcal/mol
* C=CS[C@@]1(S)N=C[C@]1(C)N=C, reaction energy -10 ± 1 kcal/mol   barrier 54 ± 2 kcal/mol

**C#CC/C=C/S.NP1CO1**
* C#CCC(CS)NP1CO1, reaction energy -20 ± 1 kcal/mol   barrier 59 ± 1 kcal/mol